Calculated reactions, lowest barriers found (gas phase, electronic energies; products apart)

{"reactant": "C=CC/C(S)=N\\C", "reactions_ev": [{"product": "C=CCC(=S)NC", "barrier": 1.1, "reaction_energy": -0.65, "error": 0.02, "type": "[1,3] hydrogen shift"}, {"product": "C=CC.CN=C=S", "barrier": 1.8, "reaction_energy": 0.07, "error": 0.02, "type": "loss of propene"}, {"product": "C=N[C@]1(S)C[C@@H]1C", "barrier": 1.89, "reaction_energy": 0.3, "error": 0.02}, {"product": "C/N=C1\\CCCS1", "barrier": 2.47, "reaction_energy": -0.9, "error": 0.09}, {"product": "C#C.C=C(S)NC", "barrier": 3.24, "reaction_energy": 1.82, "error": 0.02, "type": "loss of acetylene"}]}


{"reactant": "CCC(O)NC#N", "reactions_ev": [{"product": "CCC=O.N=C=N", "barrier": 1.7, "reaction_energy": 0.73, "error": 0.02}, {"product": "CC/C=N\\C#N.O", "barrier": 2.25, "reaction_energy": 0.61, "error": 0.02, "type": "loss of water"}, {"product": "CCC=O.N#CN", "barrier": 2.25, "reaction_energy": 0.58, "error": 0.02}, {"product": "CC/C=N/C#N.O", "barrier": 2.26, "reaction_energy": 0.58, "error": 0.02, "type": "loss of water"}, {"product": "C/C=C/O.N=C=N", "barrier": 2.35, "reaction_energy": 1.11, "error": 0.02}, {"product": "C[C@H]1N[C]N[C@@H]1O", "barrier": 3.31, "reaction_energy": 0.72, "error": 0.02}]}